Easiest reactions found, calculated (gas phase, electronic energies; relative to separate molecules; products apart, ions in contact)

C=C(C)CS(=O)(=O)Cl.C=CO
1. CC(C)(CC=O)CS(=O)(=O)Cl; energy change -30 ± 1 kcal/mol   barrier 31 ± 1 kcal/mol
2. CC(CCC=O)CS(=O)(=O)Cl; energy change -30 ± 1 kcal/mol   barrier 32 ± 1 kcal/mol
3. C=C(CC(C)O)CS(=O)(=O)Cl; energy change -24 ± 1 kcal/mol   barrier 37 ± 1 kcal/mol
4. C=C(C)CS(=O)(=O)CC(O)Cl; energy change -23 ± 1 kcal/mol   barrier 42 ± 1 kcal/mol
5. C=C(C)C=S(=O)(Cl)OC(C)O; energy change 19 ± 1 kcal/mol   barrier 48 ± 1 kcal/mol
6. C=C(C)CS(=O)(=[OH+])CC=O.[Cl-]; energy change 23 ± 1 kcal/mol   barrier 48 ± 1 kcal/mol
7. C=C(C)C=S(=O)(Cl)OCCO; energy change 31 ± 1 kcal/mol   barrier 69 ± 1 kcal/mol


C=CC1=CB1.CCC#COBr
1. CCC(BC=C=CCBr)=C=O; energy change -103 ± 1 kcal/mol   barrier 3 ± 2 kcal/mol
2. CCC(=C=O)CC(Br)C1=CB1; energy change -89 ± 1 kcal/mol   barrier 4 ± 2 kcal/mol


C=C(O)/C(C)=N/S
1. CC1(NS)CC1=O; energy change 31 ± 1 kcal/mol   barrier 39 ± 1 kcal/mol
2. CC(=O)/C(C)=N/S; energy change -8 ± 1 kcal/mol   barrier 63 ± 1 kcal/mol
3. C#C/C(C)=N/S.O; energy change 37 ± 1 kcal/mol   barrier 90 ± 1 kcal/mol